Computed activation energies (electronic energies, gas phase; from a machine-learned potential, ±0.7 kcal/mol)

Start: O=P(O)(O)OC(CO)CCl

| product | barrier (kcal/mol) |
|---|---|
| OP1(O)(O)OCC(CCl)O1 | 25.7 |
| O=P(O)(O)O.OC/C=C\Cl | 51.4 |
| O/C=C/CCl.O=P(O)(O)O | 53.9 |
| C=C(CO)OP(=O)(O)O.Cl | 66.8 |

---

Start: O=P(O)(O)OCC(O)F

| product | barrier (kcal/mol) |
|---|---|
| OP1(O)(O)OCC(F)O1 | 23.4 |
| F.O=CCOP(=O)(O)O | 47.7 |
| O[C@@H](F)[C@@H]1OP1(O)(O)O | 61.4 |